Calculated reaction energies (gas phase, no zero-point energy; products apart; ±3 kJ/mol)

Reactions of C=C/C=C(\CF)C(=O)C(F)(F)F
1. C/C=C\C(=C/F)C(=O)C(F)(F)F; energy change -3 kJ/mol
2. C/C=C\C(=C\F)C(=O)C(F)(F)F; energy change 12 kJ/mol
3. C=CC1OC(C(F)(F)F)=C1CF; energy change 104 kJ/mol
4. C=C(/C=C\CF)C(=O)C(F)(F)F; energy change 7 kJ/mol
5. C=C=CC(=C)C(=O)C(F)(F)F.F; energy change 108 kJ/mol
6. C=C=C/C(CF)=C(\O)C(F)(F)F; energy change 79 kJ/mol
7. O/C(=C(/CF)C1C=C1)C(F)(F)F; energy change 174 kJ/mol
8. C=C(C(=O)C(F)(F)F)[C@@H]1C[C@@H]1F; energy change 40 kJ/mol
Reactions of C=C/C=C(\C=O)SC
1. CSC1(C=O)C=CC1; energy change 46 kJ/mol
2. C/C=C\C(=C=O)SC; energy change 1 kJ/mol
3. CS[C@@]12C=CC[C@@H]1O2; energy change 32 kJ/mol
4. CSC1C=CCC1=O; energy change -79 kJ/mol
5. CSC1=CO[C@@H]2C[C@H]12; energy change 39 kJ/mol
6. CS/C(=C/O)C1C=C1; energy change 183 kJ/mol
7. C/C=C\C1(C=O)CS1; energy change -6 kJ/mol
Reactions of C=C/C=C(/CC)C(N)=O
1. CCC1=C(N)OCC=C1; energy change 48 kJ/mol
2. CCC1=C([O-])[NH2+]CC=C1; energy change 96 kJ/mol
3. CCC1(C(N)=O)C=CC1; energy change 47 kJ/mol
4. CC[C@@]12C=CC[C@]1(N)O2; energy change 87 kJ/mol
5. C/C=C/C(=C\C)C(N)=O; energy change -4 kJ/mol
Reactions of C=C/C=C(\C(=O)SC)[Si](C)(C)C
1. CSC/C=C\C(=C=O)[Si](C)(C)C; energy change 28 kJ/mol
2. C=C=C/C(=C(\O)SC)[Si](C)(C)C; energy change 125 kJ/mol
3. C=CCC(=C=O)[Si](C)(C)C.C=S; energy change 154 kJ/mol
4. CSC1=C([Si](C)(C)C)[C@@H]2C[C@@H]2O1; energy change 75 kJ/mol
5. CC/C=C\C(C(=O)SC)=[Si](C)C; energy change 106 kJ/mol
6. CS/C=C(/C=C\C=O)[Si](C)(C)C; energy change 55 kJ/mol
7. C=C/C=C(\C=O)[Si](C)(C)C.C=S; energy change 160 kJ/mol
Reactions of C=C/C=C/C(=O)[N+](=O)[O-]
1. C=CC(C=C=O)ON=O; energy change 40 kJ/mol
2. O=C=C/C=C\CON=O; energy change 23 kJ/mol
Reactions of C#C/C(=C\C=C)C(=O)P(C)C
1. CP(C)C(=O)C1=C=CCC=C1; energy change 29 kJ/mol
2. C#CC(=C=O)CC=C.C=PC; energy change 165 kJ/mol
Reactions of C=C/C=C(/B(O)O)C(=O)CF
1. OB(O)C1=C(CF)OCC=C1; energy change -7 kJ/mol
2. C=C/C=C1/B(O)OC1(O)CF; energy change 86 kJ/mol
3. OB(O)[C@@]12C=CC[C@]1(CF)O2; energy change 39 kJ/mol
4. CC1C=C(B(O)O)/C(=C/F)O1; energy change 8 kJ/mol
Reactions of C#CC/C(=C/C=C)C(=O)NC(C)=O
1. C#CCC1=C(NC(C)=O)OCC=C1; energy change 13 kJ/mol
2. C#CC/C=C/C=C.CC(=O)N=C=O; energy change 64 kJ/mol
Reactions of C=C/C=C(/C(=O)C(=O)OC)S(C)=O
1. COC(=O)/C([O-])=C1\C=CCO[S+]1C; energy change 32 kJ/mol
Reactions of C=C/C=C(\CO)C(=O)CC#N
1. C/C=C\C(=C\O)C(=O)CC#N; energy change -44 kJ/mol
2. C=C(/C=C\CO)C(=O)CC#N; energy change 15 kJ/mol
3. C=CC=C=C(O)CC#N.C=O; energy change 195 kJ/mol
4. CC1C=C(C(=O)CC#N)CO1; energy change -36 kJ/mol
5. N#CCC(=O)[C@@H]1C=CC[C@@H]1O; energy change -63 kJ/mol
Reactions of C=C/C=C(\C(=O)C(F)F)C(F)F
1. FC(F)C1=C(C(F)F)OCC=C1; energy change -19 kJ/mol
2. C=C=C/C(=C(\O)C(F)F)C(F)F; energy change 67 kJ/mol
3. FC(F)C1=C(C(F)F)[C@@H]2C[C@@H]2O1; energy change 28 kJ/mol
4. C=C/C=C(\C(O)=C(F)F)C(F)F; energy change 54 kJ/mol
Reactions of C=C/C=C(\O)C(=O)c1ccc(OC)cc1
1. C/C=C\C(=O)C(=O)c1ccc(OC)cc1; energy change 3 kJ/mol